Computed reactions, easiest found (electronic energies, gas phase; products apart; closed-shell steps only; ±0.6 kcal/mol)

CC(C)(BN)/C(Cl)=C/O
  CC(C)(BN)C(Cl)C=O   activation energy 70.8 kcal/mol, ΔE = -6.5 kcal/mol  ([1,3] hydrogen shift)
  CC(C)(BN)C(Cl)[C]O   activation energy 72.0 kcal/mol, ΔE = 38.9 kcal/mol
  CC1(C)BN[C@H](O)[C@H]1Cl   activation energy 79.2 kcal/mol, ΔE = -12.0 kcal/mol
  CC1(C)B(N)[C@H](O)[C@@H]1Cl   activation energy 79.3 kcal/mol, ΔE = 2.9 kcal/mol
  B=N.CC(C)/C(Cl)=C/O   activation energy 87.5 kcal/mol, ΔE = 30.2 kcal/mol